Isomers, calculated energies in eV (electronic energies, gas phase; best shapes found; from a machine-learned potential)

C=C(Cl)C(=C=NC)NC < C=[NH+][C-](/C=C/Cl)/C=N/C < C/N=C/C(=C\[C]Cl)NC < C/N=C/C1(NC)C=C1Cl
0.00, 0.01 ± 0.03, 0.91 ± 0.03, 0.99 ± 0.03

N#CC1=C(Cl)C=COC1 < N#CC1=COCC=C1Cl < C=C/C(Cl)=C(/C#N)C=O < N#C[C@@H]1[C@H]2OC=C[C@@]12Cl < [C-]#[N+]C1=COCC=C1Cl
0.00, 0.07 ± 0.03, 0.22 ± 0.03, 0.71 ± 0.03, 1.16 ± 0.03

CCCN(C=O)CC < CCCN1CCOC1 < C1CCOCCNC1
0.00, 1.02 ± 0.02, 1.06 ± 0.02

C#CC(=C)C(=O)S < O/C=C1/CC1=C=S < S=C1OC=C2CC12 < SC1=C2CC2=CO1
0.00, 1.22 ± 0.02, 1.25 ± 0.02, 1.97 ± 0.02

CC[Si]1(C)CCCCC1 < CC[C@@H]1CC[Si@@]1(C)CC < CCC(CC)=[Si](C)CC
0.00, 0.87 ± 0.03, 2.03 ± 0.03

C[C@@]1(O)N[C@@H](O)CO1 < C[C@@]1(N)OC[C@@H](O)O1 < CC(N)(O)OCC=O < CC(N)(O)O/C=C/O
0.00, 0.08 ± 0.02, 0.33 ± 0.02, 0.79 ± 0.02

C=C1NC(=O)SN=C(Br)C1=O < Cc1nc(=O)snc(Br)c1=O < C=C(N=C=O)C(=O)/C(Br)=N\S < O=C1/N=C\CC(=O)/C(Br)=N\S1 < C=C(N=C=O)/C([O-])=C(/Br)[NH+]=S < C=C1N=C(O)SN=C(Br)C1=O < C=C(N=C=O)C(=O)C(Br)N=S
0.00, 0.11 ± 0.03, 0.13 ± 0.03, 0.27 ± 0.03, 0.35 ± 0.03, 0.42 ± 0.03, 1.01 ± 0.09

C=N/C(F)=C(\C)C(=O)CN < CO/C(CN)=C1\CN=C1F < COC/N=C(/F)C#CCN < C=NC(F)=C=C(CN)OC < C[N-]C(F)=C=C(C=[NH2+])OC
0.00, 1.18 ± 0.03, 1.58 ± 0.03, 1.77 ± 0.03, 2.44 ± 0.03

C=C(CC)SPN < CC(=S)C(C)PN < C[C@@H]1[C@H](S)CP1N < C[C@@H]1P(N)[C@@]1(C)S < C=C(S)C(C)PN < C/C=C(/S)CPN
0.00, 0.18 ± 0.02, 0.23 ± 0.02, 0.39 ± 0.02, 0.50 ± 0.02, 0.52 ± 0.02

C=N/C=C/C(CC)=N\O < CC/C(=N/O)C1C=NC1 < CC/C(=C\C=N/C)N=O < C[C@@H]1/C(=N/O)[C@H]2CN[C@@H]12 < C=NC/C=C(\CC)N=O < C=NC/C=C(/CC)N=O < CC[C@@]1(N=O)[C@@H]2CN[C@@H]21 < C#[N+]C/C=C(/CC)[N-]O
0.00, 0.37 ± 0.03, 0.71 ± 0.09, 0.79 ± 0.03, 0.84 ± 0.03, 0.86 ± 0.03, 1.72 ± 0.03, 2.99 ± 0.09